Isomers, calculated energies in kJ/mol (gas phase, electronic energies; best shapes found; machine-learned potential)

| isomer | energy |
|---|---|
| C#CC(C=N)(CC)C(=O)OC | 0 |
| CCC1=C(OC)NC1C=C=O | 63 ± 3 |
| C#CO/C(OC)=C(\C=N)CC | 176 ± 3 |
| C#COC1(OC)NC=C1CC | 221 ± 3 |
| C#CO[C@@]1(OC)N2C[C@@]21CC | 282 ± 3 |

| isomer | energy |
|---|---|
| CC(C(=O)S)N(C)Cl | 0 |
| CC(SC=O)N(C)Cl | 8 ± 2 |
| C[C@@H]([C@H]1OS1)N(C)Cl | 157 ± 2 |
| CC(/C=[O+]\[S-])N(C)Cl | 235 ± 2 |

| isomer | energy |
|---|---|
| N=Cc1ccc(=N)[nH]c1 | 0 |
| N=C=CC=C(C=N)C=N | 180 ± 3 |
| N=C=CC1NC=C1C=N | 276 ± 3 |
| N=C[C@@H]1[C@@H]2N=C[C@]12C=N | 318 ± 3 |
| [NH+]#CC1=CNC1/C=C/[NH-] | 486 ± 9 |

| isomer | energy |
|---|---|
| CC=C=CCC(=O)CC | 0 |
| CC=C=CC/C(O)=C/C | 40 ± 2 |
| CC=C=CC/C(O)=C\C | 49 ± 2 |
| CC#C[C@@H]1C[C@@]1(O)CC | 71 ± 2 |

| isomer | energy |
|---|---|
| CSC1COCCC1=O | 0 |
| CSC1=C(O)CCOC1 | 18 ± 3 |
| CSC1COCC=C1O | 37 ± 3 |
| C=C(SC)C(=O)CCO | 40 ± 3 |
| C=COCC(C=O)SC | 99 ± 3 |
| CS/C=C/OCCC=O | 99 ± 3 |

| isomer | energy |
|---|---|
| CC#C/C=C/Cl | 0 |
| C=C=C/C=C/Cl | 8 ± 2 |
| C=C=C(Cl)C=C | 16 ± 2 |
| C=CC#CCCl | 20 ± 2 |
| C=C=C=CCCl | 52 ± 2 |
| C=C=C1CC1Cl | 94 ± 2 |